Computed reactions, easiest found (gas phase, no zero-point energy; reactants and products apart)

reaction, barrier, reaction energy (eV)
CN1N[C@H](Br)[C@@H]1Br>>Br.CN1N=CC1Br  1.42 ± 0.02  0.62 ± 0.02
CC(O)CC#CCl>>C=C=CCl.CC=O  2.00 ± 0.02  0.50 ± 0.02
CC(O)CC#CCl>>C=C=CCl.C=CO  2.60 ± 0.02  0.90 ± 0.02
CC(O)CC#CCl>>C/C=C/C#CCl.O  2.88 ± 0.02  0.51 ± 0.02
CC(O)CC#CCl>>CC1C/C1=C(/O)Cl  3.11 ± 0.02  -0.12 ± 0.02
CC(O)CC#CCl>>C=CCC#CCl.O  3.15 ± 0.02  0.74 ± 0.02
CC(O)CC#CCl>>CC1CC(Cl)=CO1  3.39 ± 0.02  -1.24 ± 0.02
CC(O)CC#CCl>>CC#CCl.CC=O  3.91 ± 0.02  0.60 ± 0.02
CC(O)CC#CCl>>C.O=CCC#CCl  4.11 ± 0.02  0.63 ± 0.02
CC(=S)OC(C)C=O>>CC(=O)SC(C)C=O  1.84 ± 0.03  -0.53 ± 0.02
CC(=S)OC(C)C=O>>C=C1O[C@H](C)[C@@H](O)S1  1.99 ± 0.02  0.10 ± 0.02
CC(=S)OC(C)C=O>>C=CC=O.CC(=O)S  2.01 ± 0.02  0.52 ± 0.02
CC(=S)OC(C)C=O>>C/C=C/OSC(C)=O  2.32 ± 0.09  0.70 ± 0.02
CC(=S)OC(C)C=O>>C[C@H]1O[C@H](C)C(=O)S1  2.35 ± 0.03  -0.63 ± 0.02
CC(=S)OC(C)C=O>>C=C(S)OC(C)C=O  2.88 ± 0.02  0.73 ± 0.02
C[SiH2]SSC.Cc1coc(Cl)n1>>CSS[Si@H](C)[C@@H]1O[C@@H](Cl)N=C1C  1.45 ± 0.04  -0.78 ± 0.04
C[SiH2]SSC.Cc1coc(Cl)n1>>CSS[Si@H](C)[C@@]1(Cl)N=C(C)CO1  1.52 ± 0.04  -0.75 ± 0.04
C[SiH2]SSC.Cc1coc(Cl)n1>>CSS[SiH](C)O/C=C(C)\N=C\Cl  2.47 ± 0.04  -1.14 ± 0.04
C[SiH2]SSC.Cc1coc(Cl)n1>>C[SiH2]SSC[C@H]1O[C@H](Cl)N=C1C  2.70 ± 0.04  -0.52 ± 0.04
C[SiH2]SSC.Cc1coc(Cl)n1>>CSS[SiH2]CC1(Cl)N=C(C)CO1  2.73 ± 0.04  -0.52 ± 0.04
C[SiH2]SSC.Cc1coc(Cl)n1>>CSS[SiH2]C[C@H]1O[C@H](Cl)N=C1C  2.79 ± 0.04  -0.43 ± 0.04
COC(=S)CBN>>C=C=S.COBN  1.78 ± 0.02  0.50 ± 0.02
COC(=S)CBN>>CSC(=O)CBN  2.19 ± 0.02  -0.55 ± 0.02
COC(=S)CBN>>COC1CB(N)S1  2.72 ± 0.02  -0.37 ± 0.02
COC(=S)CBN>>CC(=S)OCBN  3.64 ± 0.02  0.19 ± 0.02
COC(=S)CBN>>C=O.NBCC=S  3.69 ± 0.02  1.27 ± 0.02
C[C@H]1[C@@H](F)N1C>>C/C=[N+](/C)[CH-]F  1.97 ± 0.02  1.20 ± 0.02
C[C@H]1[C@@H](F)N1C>>C=CC(F)NC  2.61 ± 0.02  -0.54 ± 0.02
C[C@H]1[C@@H](F)N1C>>C=NC(C)CF  2.66 ± 0.02  -0.52 ± 0.02
C[C@H]1[C@@H](F)N1C>>C/N=C(\C)CF  3.03 ± 0.09  -0.58 ± 0.02
C[C@H]1[C@@H](F)N1C>>C=C/C=N/C.F  3.36 ± 0.02  -0.15 ± 0.02
C[C@H]1[C@@H](F)N1C>>CC1C=N1.CF  4.31 ± 0.02  1.34 ± 0.02